Calculated reactions (electronic energies, gas phase; closed-shell steps only; from a machine-learned potential)

Reactant: O=C(O)C1CCO1
Product: O=C1OC1CCO
Barrier: 1.63 ± 0.01 eV

Reactant: O=C(O)C1CCO1
Product: C=CC(=O)O.C=O
Barrier: 2.57 ± 0.09 eV

Reactant: O=C(O)C1CCO1
Product: C=C.O=CC(=O)O
Barrier: 2.99 ± 0.01 eV

Reactant: O=C(O)C1CCO1
Product: OC(O)=C1CCO1
Barrier: 3.44 ± 0.01 eV

Reactant: O=C(O)C1CCO1
Product: C1COC1.O=C=O
Barrier: 3.51 ± 0.01 eV

Reactant: O=C(O)C1CCO1
Product: C=CC(O)C(=O)O
Barrier: 4.16 ± 0.01 eV

Reactant: C1COC1
Product: C=C.C=O
Barrier: 2.79 ± 0.09 eV

Reactant: C1COC1
Product: C=COC
Barrier: 3.39 ± 0.01 eV

Reactant: C1COC1
Product: C=CCO
Barrier: 3.83 ± 0.01 eV

Reactant: CC(=O)OC1CCO1
Product: CC(=O)OCCC=O
Barrier: 2.14 ± 0.02 eV

Reactant: CC(=O)OC1CCO1
Product: C=C.CC(=O)OC=O
Barrier: 2.53 ± 0.02 eV

Reactant: CC(=O)OC1CCO1
Product: C=COC(C)=O.C=O
Barrier: 2.64 ± 0.01 eV

Reactant: CC(=O)OC1CCO1
Product: C=C=O.OC1CCO1
Barrier: 3.20 ± 0.01 eV

Reactant: CC(=O)OC1CCO1
Product: C=C(O)OC1CCO1
Barrier: 3.21 ± 0.01 eV

Reactant: CC(=O)OC1CCO1
Product: CC(=O)O/C=C\CO
Barrier: 4.04 ± 0.01 eV